Isomers, calculated energies in kcal/mol (electronic energies, gas phase; best shapes found; ±0.7 kcal/mol)

C=CCC#CCC(F)(F)F < CC1CC1=C=CC(F)(F)F < C=CC1C=C1CC(F)(F)F
0.0, 15.4, 17.3

---

C=C/C(Cl)=C/C#CN=C=S ≈ C=C(Cl)/C=C/C#CN=C=S < S=C=NC#C[C@@H]1[C@H]2C[C@@]12Cl
0.0, 0.0, 34.2